Isomers by computed energy, eV (gas phase, electronic energies; best shapes found; from a machine-learned potential, ±0.03 eV)

isomer,energy
CCC(=O)c1ccncc1,0.00
C/C=C(/O)c1ccncc1,0.52
O=C1CCC2C=NCC=C12,0.75